[R]CF with silane: calculated barriers for 6 substituents R (electronic energies, gas phase; reactants and products apart; closed-shell steps only; lowest routes found)

R = isopropyl: CC(C)CF.[SiH4] → CC(C)C[SiH3].F

R,barrier / kcal/mol,reaction energy / kcal/mol
silyl,77.3 ± 0.3,-29.4 ± 0.3
dihydroxyboryl,80.9 ± 0.4,-22.2 ± 0.4
isopropyl,82.1 ± 0.4,-16.8 ± 0.4
H,83.9 ± 0.2,-23.2 ± 0.2
trifluoromethyl,88.7 ± 0.5,-24.0 ± 0.5
bromo,89.1 ± 2.0,-20.8 ± 0.3